Loss of ketene, calculated barrier and reaction energy (gas phase, no zero-point energy; products apart; closed-shell steps only)

barrier, reaction energy in kJ/mol
CC(=O)CC(=S)C[Si](C)(C)C → C=C(S)C[Si](C)(C)C.C=C=O: 237 ± 3, 145 ± 3
CC(=O)CC(C)=S → C=C(C)S.C=C=O: 231 ± 2, 132 ± 2
CC(=O)NC(=S)CCCO → C=C=O.N=C(S)CCCO: 278 ± 3, 177 ± 3
CC(=O)CC(=S)OC(F)(F)F → C=C(S)OC(F)(F)F.C=C=O: 235 ± 3, 154 ± 3
C#CO/C(C=O)=C/C → C=C=O.CC#CC=O: 169 ± 1, -33 ± 1
CC(=O)OC(C)=S → C=C=O.CC(=O)S: 152 ± 2, 95 ± 2
CC(=O)OC(=S)CCF → C=C=O.O=C(S)CCF: 150 ± 3, 95 ± 3
CC#CCC(=S)OC(C)=O → C=C=O.CC#CCC(=O)S: 155 ± 3, 94 ± 3
CC(=O)NC(C)=S → C=C=O.CC(=N)S: 278 ± 2, 182 ± 2
CC(=O)CC(=S)Br → C=C(S)Br.C=C=O: 221 ± 2, 140 ± 2
CC(=O)CC=S → C=C=O.C=CS: 220 ± 2, 121 ± 2
C=C(O)C(C)(ON)OCF → C=C=O.CC(ON)OCF: 350 ± 3, 64 ± 3